Easiest reactions found, calculated (electronic energies, gas phase; relative to separate molecules; ±0.04 eV)

reaction, reaction energy, barrier (eV)
CC1=C(F)NO1.CN1C=NCN1>>CN1CN(C2(C)ON=C2F)CN1  -1.19  1.42